Easiest reactions found, calculated (gas phase, no zero-point energy; products in contact; ±3 kJ/mol)

# [S-]COc1ccccc1
- C=S.[O-]c1ccccc1: barrier 93 kJ/mol   ΔE 71 kJ/mol
- C=O.[S-]c1ccccc1: barrier 162 kJ/mol   ΔE -8 kJ/mol
- [O-]C=S.c1ccccc1: barrier 265 kJ/mol   ΔE -59 kJ/mol
- S[CH-]Oc1ccccc1: barrier 271 kJ/mol   ΔE 172 kJ/mol
- [CH2-][S+]1C=CC=CC=C1[O-]: barrier 339 kJ/mol   ΔE 266 kJ/mol